Isomers by computed energy, kcal/mol (electronic energies, gas phase; best shapes found; ±0.6 kcal/mol)

isomer,energy
N/C=C(/CN)CC(=O)Cl,0.0
NCC1=CNC(O)(Cl)C1,3.0
N=C/C(=C\C(O)Cl)CN,17.6
N/C=C(\C=C(\O)Cl)CN,19.7